Calculated start, saddle point and product (gas phase, electronic energies; from a machine-learned potential, ±2 kJ/mol)

CNC/C(=C\N)OC → CNCC(C=N)OC

20
reactant, positions in Å
C 1.03 2.47 0.93
N 0.21 1.27 0.98
C 0.35 0.48 -0.24
C -0.57 -0.71 -0.23
C -0.67 -1.57 0.79
N 0.10 -1.51 1.96
O -1.38 -0.89 -1.34
C -0.65 -1.37 -2.46
H 0.83 3.09 0.05
H 0.86 3.07 1.83
H 2.08 2.19 0.92
H -0.77 1.53 1.08
H 0.14 1.06 -1.14
H 1.40 0.16 -0.29
H -1.35 -2.41 0.70
H -0.35 -1.93 2.75
H 0.40 -0.57 2.16
H -1.36 -1.43 -3.29
H -0.23 -2.35 -2.26
H 0.15 -0.68 -2.74

20
transition state, 218 kJ/mol above the reactant
C 0.86 2.55 1.09
N 0.37 1.18 0.99
C 0.58 0.42 -0.29
C -0.70 -0.39 -0.23
C -0.67 -1.46 0.73
N 0.18 -1.48 1.71
O -1.39 -0.62 -1.42
C -0.73 -1.54 -2.28
H 0.38 3.15 0.32
H 0.62 2.95 2.06
H 1.94 2.59 0.94
H -0.81 0.80 0.76
H 0.55 1.13 -1.12
H 1.52 -0.12 -0.26
H -1.47 -2.20 0.63
H -0.01 -2.25 2.34
H 0.68 0.55 1.74
H -1.36 -1.68 -3.15
H -0.57 -2.50 -1.78
H 0.24 -1.15 -2.60

20
product, -2 kJ/mol relative to the reactant
C 1.30 2.38 1.05
N 0.25 1.38 1.09
C 0.15 0.66 -0.17
C -1.05 -0.27 -0.15
C -0.89 -1.46 0.77
N 0.09 -1.56 1.58
O -1.43 -0.73 -1.44
C -0.41 -1.44 -2.13
H 1.04 3.16 0.33
H 1.40 2.85 2.03
H 2.28 1.98 0.76
H -1.91 0.30 0.20
H -0.01 1.39 -0.97
H 1.07 0.11 -0.40
H -1.68 -2.21 0.67
H 0.01 -2.42 2.12
H 0.47 0.70 1.81
H -0.88 -1.89 -3.00
H 0.02 -2.23 -1.51
H 0.39 -0.78 -2.46

Changing bonds at start, saddle and product (Å; atoms numbered as listed): N2–H12 1.01, 1.26, 2.57; N6–H17 1.01, 2.09, 2.31; N2–H17 2.19, 1.02, 1.01; C4–H12 2.60, 1.55, 1.09